Computed reactions and their energies (electronic energies, gas phase; reactants and products apart; closed-shell steps only)

From CCCCOC#CCNO
  C=CCC.O=C=CCNO   energy change -15 ± 1 kcal/mol
  CCCCOC#CC=N.O   energy change -28 ± 1 kcal/mol
  C=CCC.OC#CCNO   energy change 17 ± 1 kcal/mol
From N#C/C=C\C#CF
  FC1=C=CC=C=N1   energy change 18 ± 2 kcal/mol
  N=C=C=CC#CF   energy change 40 ± 1 kcal/mol
  C#C/C=C(/F)C#N   energy change -11 ± 1 kcal/mol
From N=CC#CC=O.N[C@@H]1O[C@H]1C=O
  N=CC(=C=C=O)[C@H](O)[C@@H]1O[C@H]1N   energy change -27 ± 1 kcal/mol
From O/C=C1\NCCC(=C=NS)O1
  O=C(/C=N/S)CCN=C=CO   energy change -4 ± 1 kcal/mol
  O=C(/C=N\S)CCN=C=CO   energy change 0 ± 1 kcal/mol
  OC=C=NCCC(O)=C=NS   energy change 22 ± 1 kcal/mol
From BC1(C2CC2)C=CSN1C
  CN1SC[C@@H]2B[C@@]21C1CC1   energy change 14 ± 1 kcal/mol
  BC(C=S)/C(=N\C)C1CC1   energy change -4 ± 1 kcal/mol
  BN(C)/C(=C\C=S)C1CC1   energy change -36 ± 1 kcal/mol
  B/C(=C/CSN=C)C1CC1   energy change 3 ± 1 kcal/mol
From CC#CC(=O)C1=C(C)C1
  C=C1CC12C(=O)/C2=C\C   energy change 14 ± 1 kcal/mol
  C=C=C=C(O)C1=C(C)C1   energy change 16 ± 1 kcal/mol
  C=CC(=C)C(=O)C#CC   energy change -29 ± 1 kcal/mol